Isomers by computed energy, kcal/mol (gas phase, electronic energies; best shapes found; machine-learned potential, ±0.6 kcal/mol)

isomer,energy
CC1=NSC(C)C1=O,0.0
C=C1SN=C(C)C1O,16.6
C=C1SN[C@@]2(C)O[C@@H]12,35.6